Computed reactions and their energies (gas phase, electronic energies; reactants and products apart; machine-learned potential, ±0.8 kcal/mol)

**C=P.CC(=O)OC(=O)CC(N)=O**

| product | reaction energy (kcal/mol) | kind |
|---|---|---|
| CPOC(=N)CC(=O)OC(C)=O | -21 | addition |
| C=C(OPC)OC(=O)CC(N)=O | -14 | addition |
| CPNC(=O)CC(=O)OC(C)=O | -32 | addition |
| C=POC(C)=O.NC(=O)CC=O | -8 |  |